Easiest reactions found, calculated (gas phase, no zero-point energy; reactants and products apart; closed-shell steps only; machine-learned potential, ±0.8 kcal/mol)

{"reactant": "C=CCONC.S=C1NCSS1", "reactions_kcal_mol": [{"product": "CNOCC(C)SC1=NCSS1", "reaction_energy": -22, "barrier": 26, "type": "addition"}, {"product": "CNOCCCSC1=NCSS1", "reaction_energy": -21, "barrier": 28, "type": "addition"}, {"product": "C/C=C/ONC.SC1=NCSS1", "reaction_energy": 3, "barrier": 41}, {"product": "CNOCC(C)N1CSSC1=S", "reaction_energy": -27, "barrier": 52, "type": "addition"}, {"product": "CNOCCCN1CSSC1=S", "reaction_energy": -27, "barrier": 57, "type": "addition"}, {"product": "C=CCO.NCSC1=NCSS1", "reaction_energy": -37, "barrier": 60}]}

* * *

{"reactant": "CCN(CC)CC#N", "reactions_kcal_mol": [{"product": "C/C=N/CC.C=C=N", "reaction_energy": 34, "barrier": 70}, {"product": "C=C.CCNCC#N", "reaction_energy": 21, "barrier": 73, "type": "loss of ethylene"}, {"product": "CCN1CCC(=N)C1", "reaction_energy": -1, "barrier": 95}]}